Isomers by computed energy, kJ/mol (gas phase, no zero-point energy; best shapes found; ±2 kJ/mol)

| isomer | energy |
|---|---|
| C=C1O[C@@H]2COCN2[C@@H]1O | 0 |
| C=C(C=O)OC1COCN1 | 22 |
| C=NC(CO)OC(=C)C=O | 51 |

| isomer | energy |
|---|---|
| C1=NCN=CC1 | 0 |
| [C-]#[N+]C(C)N=C | 79 |
| C=C/N=C/N=C | 83 |
| C=NC1CC=N1 | 115 |
| C=[NH+]C1C=C[N-]1 | 315 |